Computed reactions, easiest found (electronic energies, gas phase; products apart)

{"reactant": "NC(O)C#CC1=CC1", "reactions_kcal_mol": [{"product": "N.O=CC#CC1=CC1", "barrier": 41.9, "reaction_energy": 10.6, "error": 0.6, "type": "loss of ammonia"}, {"product": "C#CC1=CC1.NC=O", "barrier": 53.1, "reaction_energy": -0.2, "error": 0.6}, {"product": "N=CC#CC1=CC1.O", "barrier": 53.8, "reaction_energy": 10.2, "error": 0.6, "type": "loss of water"}, {"product": "CC=C=C=C=C(N)O", "barrier": 64.7, "reaction_energy": -22.3, "error": 0.6}, {"product": "NC(O)=C=C=C1CC1", "barrier": 67.3, "reaction_energy": -13.7, "error": 0.6, "type": "[1,5] hydrogen shift"}, {"product": "NC1O/C1=C/C1=CC1", "barrier": 77.2, "reaction_energy": -1.8, "error": 0.6}, {"product": "NC(O)C=C=C1C=C1", "barrier": 82.0, "reaction_energy": 4.9, "error": 0.6, "type": "[1,5] hydrogen shift"}]}

{"reactant": "C=C(O)N(C)C=O", "reactions_kcal_mol": [{"product": "C/N=C/O.C=C=O", "barrier": 28.1, "reaction_energy": 28.4, "error": 0.5, "type": "loss of ketene"}, {"product": "CC(=O)N(C)C=O", "barrier": 48.8, "reaction_energy": -18.4, "error": 0.5, "type": "[1,3] hydrogen shift"}, {"product": "C=C=O.CNC=O", "barrier": 50.6, "reaction_energy": 16.9, "error": 0.5, "type": "loss of ketene"}, {"product": "CN1C(=O)CC1O", "barrier": 57.6, "reaction_energy": -0.4, "error": 0.5}, {"product": "C/N=C\\O.C=C=O", "barrier": 57.6, "reaction_energy": 31.9, "error": 0.5, "type": "loss of ketene"}, {"product": "C=C1OC(O)N1C", "barrier": 71.7, "reaction_energy": 24.6, "error": 0.5}, {"product": "C#CO.C/N=C/O", "barrier": 79.5, "reaction_energy": 62.0, "error": 0.5}]}

{"reactant": "CC[C@@H]1C[C@@H]([C@H](C)Br)C1", "reactions_kcal_mol": [{"product": "Br.C=C[C@@H]1C[C@@H](CC)C1", "barrier": 51.8, "reaction_energy": 24.8, "error": 0.7, "type": "loss of hydrogen bromide"}, {"product": "C=CC(C)Br.C=CCC", "barrier": 69.3, "reaction_energy": 23.8, "error": 2.1, "type": "retro-[2+2] cycloaddition"}]}